O=C1C=CC(=O)C(Br)=C1 with 8 partners: lowest calculated barriers found (electronic energies, gas phase; relative to separate molecules; machine-learned potential)

| partner | products | barrier (kJ/mol) | reaction energy (kJ/mol) |
|---|---|---|---|
| 1,3-butadiene | O=C1C(Br)=CC(=O)[C@H]2CC=CC[C@@H]12 | 58 ± 4 | -170 ± 4 |
| formic acid | O=COC1(O)C=CC(=O)C(Br)=C1 | 59 ± 4 | -10 ± 4 |
| 1-methoxybutadiene | CO[C@H]1C=CC[C@@H]2C(=O)C=C(Br)C(=O)[C@H]12 | 62 ± 4 | -150 ± 4 |
| hydrogen bromide | O=C1C=CC(O)(Br)C=C1Br | 75 ± 9 | -22 ± 3 |
| hydroxylamine | O=C1C=CC(O)(NO)C(Br)=C1 | 129 ± 3 | -45 ± 3 |
| methanethiol | CSC1(O)C=CC(=O)C(Br)=C1 | 135 ± 9 | -37 ± 3 |
| hydrogen sulfide | O=C1C=CC(O)(S)C=C1Br | 136 ± 9 | -19 ± 3 |
| aniline | N=C1C=CC=C[C@H]1[C@@H]1CC(=O)C=C(Br)C1=O | 137 ± 5 | 27 ± 5 |